Calculated reactions, lowest barriers found (gas phase, no zero-point energy; reactants and products apart; ±0.6 kcal/mol)

CBC.CC(Br)=C=O

| product | reaction energy (kcal/mol) | barrier (kcal/mol) |
|---|---|---|
| CB(C)O/C=C(\C)Br | -63 | 8 |
| CB(C)CC(Br)=C=O.[H][H] | 2 | 28 |

---

CBC.COC(=O)C(C)=C=O

| product | reaction energy (kcal/mol) | barrier (kcal/mol) |
|---|---|---|
| COC(=O)C(C)(C=O)B(C)C | -29 | 6 |
| CBO/C(C)=C(\C)C(=O)OC | -45 | 30 |
| C.CB(C)OC(=O)C(C)=C=O | -50 | 56 |
| C/[O+]=C(\O)C1([BH-](C)C)CC1=O | 45 | 64 |

---

CBC.O=C=CCCl

| product | reaction energy (kcal/mol) | barrier (kcal/mol) |
|---|---|---|
| C=CC=O.CB(C)Cl | -41 | 10 |
| CBC(CCl)C(C)=O | -30 | 14 |
| CBCC(=O)CCCl | -31 | 53 |